Loss of ethylene, calculated (electronic energies, gas phase; products apart; closed-shell steps only; machine-learned potential)

barrier, reaction energy in kJ/mol
CCCOC(OCC)C(C)=O>>C=C.CCCOC(O)C(C)=O  308 ± 2  61 ± 2
C=NC(F)(CC)C(=N)N>>C/N=C(\F)C(=N)N.C=C  241 ± 3  98 ± 3
C=NC(CC)(CC)C(C)=O>>C=C.CC/C(=N/C)C(C)=O  233 ± 3  107 ± 3
C=C(C)O/C=N/CCC>>C=C.C=NCOC(=C)C  271 ± 3  143 ± 3
CCO/C(C)=C(/C)O>>C=C.CC(=O)C(C)O  220 ± 1  32 ± 1
CCSC(F)(Cl)CCF>>C=C.FCCC(F)(S)Cl  307 ± 3  115 ± 3